Calculated start, saddle point and product (electronic energies, gas phase; machine-learned potential, ±0.6 kcal/mol)

C=C(CCC=S)C(O)CC → C=CSCC(=C)C(O)CC ([3,3] sigmatropic shift)

24
reactant, positions in Å
C -1.2 0.8 1.7
C -0.5 0.4 0.6
C -0.4 1.3 -0.6
C 0.2 2.7 -0.3
C 1.6 2.6 0.3
S 2.1 3.4 1.5
C 0.0 -1.0 0.5
O 1.4 -0.8 0.1
C -0.7 -1.8 -0.5
C -0.1 -3.3 -0.6
H -1.2 0.1 2.5
H -1.6 1.8 1.8
H 0.2 0.8 -1.4
H -1.4 1.4 -1.1
H -0.5 3.3 0.3
H 0.3 3.2 -1.3
H 2.2 1.8 -0.2
H 0.0 -1.4 1.5
H 1.8 -1.7 0.0
H -1.8 -1.9 -0.2
H -0.7 -1.4 -1.5
H -0.8 -3.9 -1.3
H 0.9 -3.3 -1.0
H -0.1 -3.7 0.4

24
transition state, 31.6 kcal/mol above the reactant
C -1.0 1.0 1.6
C -0.7 0.5 0.4
C -0.8 1.2 -0.8
C 0.6 2.7 -0.7
C 1.5 2.4 0.3
S 0.9 2.4 1.9
C 0.2 -0.8 0.3
O 1.3 -0.7 -0.4
C -0.7 -2.0 -0.1
C 0.0 -3.3 -0.0
H -0.8 0.5 2.5
H -1.7 1.9 1.6
H -0.6 0.8 -1.8
H -1.6 1.9 -0.8
H -0.1 3.5 -0.5
H 1.0 2.7 -1.7
H 2.4 1.8 0.1
H 0.5 -1.0 1.4
H 1.1 -0.8 -1.4
H -1.6 -2.0 0.4
H -1.0 -1.8 -1.2
H -0.6 -4.1 -0.4
H 1.0 -3.3 -0.6
H 0.3 -3.6 1.0

24
product, 0.6 kcal/mol relative to the reactant
C -0.4 1.5 1.2
C -0.7 0.4 0.2
C -1.7 0.6 -0.8
C 1.1 3.0 -1.1
C 1.8 2.7 -0.0
S 1.4 1.8 1.4
C -0.0 -0.9 0.4
O 1.2 -1.0 -0.3
C -0.8 -2.2 -0.0
C -0.1 -3.5 0.3
H -0.7 1.2 2.2
H -0.9 2.4 0.9
H -2.0 -0.2 -1.4
H -2.1 1.5 -0.9
H 0.1 2.7 -1.2
H 1.5 3.6 -1.9
H 2.9 3.0 0.1
H 0.2 -1.1 1.5
H 1.7 -0.3 -0.0
H -1.8 -2.1 0.5
H -1.0 -2.1 -1.1
H -0.7 -4.3 0.0
H 0.8 -3.5 -0.2
H 0.1 -3.5 1.4

Bond lengths, start to saddle to product (Å; atoms in order): C3–C4 1.53, 2.10, 3.67; C1–S6 4.21, 2.30, 1.81


C=C(C)/C=C\N(C)C.[NH4+] → C=C(C)CC=[N+](C)C.N (hydrogen transfer between molecules)

26
reactant, positions in Å
C 1.2 -0.2 -0.4
C 0.8 1.1 -0.3
N -0.3 1.7 -0.1
C -1.6 1.1 0.2
C -0.4 3.2 -0.2
C 0.3 -1.4 -0.8
C -0.8 -1.2 -1.7
C 0.8 -2.6 -0.5
H 2.2 -0.4 -0.4
H 1.7 1.8 -0.3
H -1.4 0.1 0.6
H -2.2 1.0 -0.7
H -2.1 1.6 1.0
H -1.0 3.5 -1.1
H 0.6 3.6 -0.3
H -0.9 3.6 0.7
H -0.8 -0.3 -2.2
H -1.8 -1.3 -1.2
H -0.8 -2.0 -2.5
H 0.3 -3.5 -0.9
H 1.7 -2.8 0.1
N 0.9 -1.2 2.3
H 1.1 -0.7 1.4
H 0.4 -2.1 2.1
H 1.8 -1.5 2.7
H 0.4 -0.7 3.0

26
transition state, 2.6 kcal/mol above the reactant
C 1.1 -0.3 -0.3
C 0.8 1.1 -0.3
N -0.4 1.6 -0.1
C -1.6 0.9 0.2
C -0.6 3.1 -0.0
C 0.3 -1.4 -0.8
C -0.7 -1.2 -1.9
C 0.6 -2.7 -0.4
H 2.2 -0.4 -0.6
H 1.6 1.8 -0.3
H -1.4 -0.1 0.4
H -2.3 0.9 -0.6
H -2.1 1.3 1.1
H -1.3 3.4 -0.8
H 0.4 3.5 -0.2
H -0.9 3.4 0.9
H -0.5 -0.3 -2.5
H -1.7 -1.2 -1.6
H -0.6 -2.0 -2.6
H 0.1 -3.5 -0.8
H 1.4 -2.9 0.3
N 1.1 -1.0 2.3
H 1.2 -0.6 1.1
H 0.5 -1.8 2.4
H 2.1 -1.3 2.6
H 0.8 -0.3 3.0

26
product, -18.7 kcal/mol relative to the reactant
C 1.1 -0.0 -0.4
C 0.4 1.3 -0.4
N -0.6 1.5 0.3
C -1.2 0.5 1.2
C -1.3 2.8 0.2
C 0.5 -1.0 -1.4
C 0.6 -0.6 -2.8
C -0.2 -2.0 -1.0
H 2.2 0.2 -0.7
H 0.8 2.1 -1.0
H -0.5 -0.2 1.6
H -2.0 -0.0 0.7
H -1.7 1.1 2.1
H -2.4 2.6 -0.1
H -0.8 3.4 -0.5
H -1.3 3.3 1.2
H 1.7 -0.6 -3.1
H 0.3 0.4 -3.1
H 0.1 -1.3 -3.5
H -0.7 -2.7 -1.7
H -0.3 -2.3 0.1
N 1.0 -1.7 2.8
H 1.1 -0.5 0.6
H 0.4 -2.6 2.9
H 1.9 -2.0 2.6
H 1.0 -1.3 3.7

Changing bonds at start, saddle and product (Å; atoms numbered as listed): N22–H23 1.07, 1.26, 2.47; C1–H23 1.88, 1.47, 1.09


BO[C@@]1(Br)CN[C@H](C)C1 → CC1C/C(=[O+]/[BH2-]Br)CN1 ([1,3] shift of a group)

20
reactant, positions in Å
B 0.3 -0.3 3.0
O 0.2 0.4 1.9
C 0.9 0.2 0.7
Br 2.8 0.4 1.0
C 0.5 -1.2 0.1
N -0.8 -1.0 -0.4
C -0.9 0.4 -0.9
C -1.0 0.5 -2.4
C 0.4 1.1 -0.4
H 1.2 -1.1 3.1
H -0.4 0.0 3.9
H 0.6 -2.0 0.8
H 1.2 -1.4 -0.7
H -1.5 -1.1 0.3
H -1.8 0.9 -0.5
H -1.0 1.5 -2.7
H -1.9 0.0 -2.8
H -0.1 -0.0 -2.9
H 1.1 1.2 -1.1
H 0.2 2.1 0.1

20
transition state, 19.8 kcal/mol above the reactant
B 1.0 -0.2 2.9
O 0.0 0.4 2.1
C 0.4 0.2 0.8
Br 2.7 0.2 1.5
C 0.3 -1.2 0.2
N -1.0 -1.0 -0.5
C -1.0 0.4 -1.1
C -0.7 0.4 -2.5
C -0.0 1.2 -0.2
H 1.0 -1.4 3.0
H 1.2 0.4 3.9
H 0.3 -2.0 0.9
H 1.1 -1.3 -0.5
H -1.7 -1.2 0.1
H -2.0 0.8 -0.9
H -0.7 1.4 -2.9
H -1.5 -0.2 -3.1
H 0.2 -0.0 -2.7
H 0.9 1.5 -0.8
H -0.4 2.1 0.2

20
product, 1.2 kcal/mol relative to the reactant
B 1.8 -0.1 2.5
O 0.8 0.8 1.7
C 0.1 0.4 0.8
Br 3.3 -0.6 1.3
C -0.0 -1.1 0.3
N -1.1 -1.1 -0.6
C -1.2 0.2 -1.2
C -0.3 0.4 -2.4
C -0.9 1.2 -0.0
H 1.1 -1.0 2.9
H 2.1 0.7 3.4
H -0.2 -1.8 1.2
H 0.9 -1.3 -0.1
H -2.0 -1.3 -0.1
H -2.2 0.4 -1.5
H -0.3 1.4 -2.8
H -0.5 -0.3 -3.1
H 0.8 0.2 -2.0
H -0.4 2.1 -0.3
H -1.8 1.4 0.6

Bond lengths, start to saddle to product (Å; atoms in order): C3–Br4 1.95, 2.40, 3.38; B1–Br4 3.24, 2.23, 2.02